Substituent effects on [R]CC(=O)NCCF ([1,3] hydrogen shift), calculated (gas phase, electronic energies; closed-shell steps only; lowest routes found; ±0.7 kcal/mol)

R = 2-thienyl: O=C(Cc1cccs1)NCCF → O/C(=C/c1cccs1)NCCF

R,barrier relative to R = H / kcal/mol,reaction energy / kcal/mol
2-thienyl,-4.6,+22.4
methoxymethyl,-4.0,+25.2
dimethylphosphino,-3.4,+22.1
H,0.0,+25.1
hydroxy,+1.9,+29.0
(R = H: 67.9 kcal/mol)